Calculated reactions (electronic energies, gas phase; relative to separate molecules; closed-shell steps only)

Reactions of CCSC(C(C)=N)C1CC1

| product | barrier (kcal/mol) | kind |
|---|---|---|
| C=C(N)C(SCC)C1CC1 | 68.1 ± 0.7 | [1,3] hydrogen shift |
| C1=CC1.CCS/C=C(\C)N | 76.4 ± 0.7 |  |
| C1=CC1.CCS/C=C(/C)N | 76.9 ± 0.7 |  |
| CCS/C(=C(\C)N)C1CC1 | 90.0 ± 0.8 | [1,3] hydrogen shift |
| CC#N.CCSCC1CC1 | 97.0 ± 0.8 |  |
| C.CCSC(C#N)C1CC1 | 102.3 ± 0.7 | loss of methane |


Reactions of CC#CC(C)(Br)/C=C/C

| product | barrier (kcal/mol) | kind |
|---|---|---|
| C=C[C@@H]1/C(=C/C)[C@]1(C)Br | 57.2 ± 0.6 |  |
| C#CC.CC=C=C(C)Br | 71.2 ± 0.6 |  |
| CC1=CC(C)=C(Br)C1C | 75.2 ± 0.6 |  |


Reactions of C/C=C1/C(F)=CC(N)N1OS

| product | barrier (kcal/mol) | kind |
|---|---|---|
| C/C=C1/C(F)=CC(N)N1[SH]=O | 13.3 ± 2.1 | [1,2] shift of a group |
| C/C=C(NOS)/C(F)=C\C=N | 60.9 ± 0.8 |  |


Reactions of COC(Br)(C#CCN)ON

| product | barrier (kcal/mol) | kind |
|---|---|---|
| Br.COC(=C=C=CN)ON | 29.2 ± 0.8 | loss of hydrogen bromide |
| COC1(ON)C(Br)=C1CN | 32.4 ± 0.7 |  |
| COC(Br)=C=CCN.N=O | 48.9 ± 0.7 |  |
| C=O.NCC=C=C(Br)ON | 54.2 ± 0.7 | loss of formaldehyde |
| NCC1COC(ON)=C1Br | 65.7 ± 0.7 |  |


Reactions of C=C(C)C(F)C(=O)CC

| product | barrier (kcal/mol) | kind |
|---|---|---|
| C=C1C[C@@](O)(CC)[C@H]1F | 62.5 ± 0.6 |  |
| C=C1C[C@@](O)(CC)[C@@H]1F | 64.5 ± 0.6 |  |
| C=C(C)/C(F)=C(\O)CC | 69.5 ± 0.6 | [1,3] hydrogen shift |
| CCC(=O)[C@@]1(F)C[C@H]1C | 70.5 ± 0.6 |  |
| CCC1OCC(C)=C1F | 70.6 ± 2.1 |  |
| C=C(C)C(F)/C(O)=C\C | 71.9 ± 0.6 | [1,3] hydrogen shift |
| C=C1CO[C@@H](CC)[C@@H]1F | 81.9 ± 2.1 |  |


Reactions of C=C1CSCC1(Cl)OC

| product | barrier (kcal/mol) | kind |
|---|---|---|
| C=C1CSC=C1OC.Cl | 33.0 ± 0.7 | loss of hydrogen chloride |
| COC1=C(CCl)CSC1 | 34.9 ± 0.6 | [1,3] shift of a group |
| CO[C@@]12CSC[C@]1(Cl)C2 | 51.4 ± 0.7 |  |
| C=C1CSCC1=O.CCl | 68.7 ± 0.6 | loss of chloromethane |
| C=C1CSC=C1Cl.CO | 71.5 ± 0.7 | loss of methanol |
| C=C(C)C(Cl)(C=S)OC | 71.9 ± 2.1 |  |


Reactions of C=C/C(CS)=C(\C)C(C)O

| product | barrier (kcal/mol) | kind |
|---|---|---|
| C/C(=C1/CS[C@@H]1C)[C@@H](C)O | 44.8 ± 2.1 |  |
| C=S.CC=C=C(C)C(C)O | 55.2 ± 0.7 |  |
| C/C(=C1\CCSC1)C(C)O | 61.6 ± 2.1 |  |
| C/C=C(/CS)[C@@]1(C)O[C@H]1C | 73.9 ± 0.8 |  |
| C.C=CC(=C/S)/C(C)=C/O | 77.2 ± 2.1 | loss of methane |


Reactions of C/C=C(\C)C(C)CC=N

| product | barrier (kcal/mol) | kind |
|---|---|---|
| C=C1[C@H](C)CCN[C@@H]1C | 59.2 ± 0.6 |  |
| CC[C@@]1(C)N=CC[C@@H]1C | 72.5 ± 0.6 |  |
| C/C=C(\C)CC.C=C=N | 72.7 ± 0.6 |  |
| C#N.C/C=C(\C)C(C)C | 101.1 ± 0.7 | loss of hydrogen cyanide |


Reactions of CC12O[S+]1[C-]2CO.O/C=C(\O)NS

| product | barrier (kcal/mol) | kind |
|---|---|---|
| C[C@@]1([C@@H](O)C(=O)NS)OS[C@H]1CO | 23.2 ± 1.0 |  |
| C[C@@]1([C@H](O)/C(O)=N\S)OS[C@H]1CO | 28.4 ± 0.9 |  |
| C[C@@]12O[S+]1[C-]2CO[C@](O)(CO)NS | 37.8 ± 0.9 | addition |


Reactions of C=C(N)CC(N)(O)CC

| product | barrier (kcal/mol) | kind |
|---|---|---|
| C=C(C)N.CCC(N)=O | 32.4 ± 0.6 |  |
| C=C(N)CC(=O)CC.N | 42.3 ± 0.6 | loss of ammonia |
| C=C(N)CC(=N)CC.O | 54.4 ± 0.6 | loss of water |
| C=C(N)/C=C(/N)CC.O | 58.8 ± 0.6 | loss of water |
| C=C(N)CC(N)=O.CC | 82.3 ± 0.6 | loss of ethane |


Reactions of CC(C)[SiH2]N.O=C=C(F)CP

| product | barrier (kcal/mol) | kind |
|---|---|---|
| CC(C)[SiH2]O/C(N)=C(\F)CP | 4.4 ± 0.8 |  |
| CC(C)C(=O)C(F)(CP)[SiH2]N | 33.3 ± 0.8 |  |


Reactions of CCN/C(C)=C/O

| product | barrier (kcal/mol) | kind |
|---|---|---|
| C=C.CC(=N)CO | 54.9 ± 0.5 | loss of ethylene |